Computed reactant, transition state and product (gas phase, electronic energies; ±2 kJ/mol)

CCN/N=C/C(C)=C(/C)O → CCNN/C=C(/C)C(C)=O ([1,5] hydrogen shift)

Reactant (Å):
C 1.89 0.03 2.76
C 1.61 -1.33 2.15
N 0.19 -1.62 1.90
N -0.40 -0.67 1.03
C -0.13 -0.87 -0.22
C -0.59 0.00 -1.27
C -0.24 -0.37 -2.69
C -1.32 1.12 -0.98
C -1.82 2.09 -1.99
O -1.66 1.46 0.27
H 1.49 0.83 2.13
H 1.42 0.11 3.74
H 2.96 0.19 2.88
H 1.98 -2.13 2.80
H 2.14 -1.44 1.20
H -0.30 -1.50 2.78
H 0.48 -1.73 -0.49
H 0.48 0.31 -3.14
H 0.20 -1.37 -2.71
H -1.12 -0.39 -3.34
H -1.57 3.10 -1.67
H -2.91 2.03 -2.04
H -1.41 1.91 -2.98
H -1.30 0.76 0.87

Transition state (Å), 19 kJ/mol above it:
C 1.78 0.25 2.74
C 1.63 -1.18 2.22
N 0.26 -1.58 1.89
N -0.31 -0.70 0.94
C -0.15 -1.00 -0.32
C -0.61 -0.12 -1.33
C -0.41 -0.48 -2.78
C -1.20 1.06 -0.92
C -1.72 2.08 -1.89
O -1.36 1.35 0.33
H 1.44 0.97 1.99
H 1.20 0.40 3.65
H 2.82 0.46 2.96
H 1.98 -1.89 2.97
H 2.24 -1.33 1.33
H -0.31 -1.50 2.72
H 0.35 -1.93 -0.57
H 0.32 0.17 -3.27
H -0.04 -1.50 -2.87
H -1.33 -0.41 -3.35
H -1.63 3.07 -1.46
H -2.78 1.89 -2.08
H -1.20 2.04 -2.84
H -0.87 0.41 0.94

Product (Å), at -16 kJ/mol:
C 1.58 0.30 3.03
C 1.68 -1.03 2.29
N 0.41 -1.59 1.82
N -0.26 -0.71 0.96
C -0.31 -1.01 -0.35
C -0.70 -0.16 -1.35
C -0.78 -0.66 -2.77
C -1.01 1.22 -1.04
C -1.35 2.14 -2.18
O -0.99 1.66 0.12
H 1.19 1.08 2.39
H 0.93 0.21 3.90
H 2.57 0.61 3.37
H 2.12 -1.79 2.94
H 2.33 -0.93 1.42
H -0.20 -1.75 2.62
H -0.02 -2.03 -0.57
H -0.12 -0.11 -3.44
H -0.48 -1.71 -2.81
H -1.79 -0.59 -3.17
H -1.51 3.14 -1.79
H -2.25 1.80 -2.68
H -0.55 2.16 -2.92
H -0.44 0.26 1.20

Bond lengths, start to saddle to product (Å; atoms in order): O10–H24 0.99, 1.22, 1.85; N4–H24 1.70, 1.24, 1.02


COC(C)(Cl)C(F)=S → C=C(OC)C(F)=S.Cl (loss of hydrogen chloride)

Reactant (Å):
C -0.09 -0.85 -1.74
O 0.50 0.19 -0.98
C 0.33 0.13 0.38
C -1.11 -0.02 0.83
Cl 1.28 -1.29 1.08
C 1.00 1.35 0.98
F 0.78 1.38 2.30
S 1.83 2.49 0.24
H 0.22 -1.83 -1.36
H -1.18 -0.78 -1.74
H 0.28 -0.72 -2.75
H -1.51 -0.97 0.49
H -1.17 0.02 1.91
H -1.70 0.79 0.40

Transition state (Å), 170 kJ/mol above it:
C -0.22 -0.46 -1.85
O 0.45 0.46 -0.95
C 0.08 0.52 0.26
C -1.07 -0.12 0.81
Cl 1.13 -2.11 0.89
C 1.01 1.31 1.13
F 0.66 1.20 2.40
S 2.22 2.22 0.63
H -0.11 -1.45 -1.42
H -1.26 -0.16 -1.97
H 0.32 -0.37 -2.78
H -0.51 -1.12 1.06
H -1.41 0.32 1.74
H -1.86 -0.34 0.10

Product (Å), at 43 kJ/mol:
C -0.30 -0.29 -1.84
O 0.46 0.54 -0.97
C -0.00 0.65 0.29
C -1.08 0.03 0.80
Cl 1.04 -2.92 0.83
C 0.84 1.55 1.10
F 0.40 1.61 2.36
S 2.12 2.38 0.63
H -0.31 -1.32 -1.49
H -1.32 0.08 -1.93
H 0.19 -0.24 -2.81
H 0.48 -1.78 1.04
H -1.35 0.21 1.83
H -1.71 -0.61 0.21

Bond lengths, start to saddle to product (Å; atoms in order): C3–Cl5 1.84, 2.91, 3.75; C4–H12 1.09, 1.18, 2.41; Cl5–H12 2.86, 1.93, 1.28


C#CCOCC → C=C=C.CC=O (loss of acetaldehyde)

Reactant (Å):
C 0.29 0.77 -2.64
C 0.06 1.06 -1.50
C -0.24 1.40 -0.10
O 0.63 0.80 0.83
C 0.66 -0.63 0.77
C -0.66 -1.27 1.12
H 0.50 0.52 -3.65
H -0.12 2.47 0.05
H -1.28 1.15 0.11
H 1.43 -0.91 1.48
H 0.99 -0.94 -0.23
H -1.42 -1.09 0.36
H -0.53 -2.35 1.19
H -1.02 -0.91 2.08

Transition state (Å), 193 kJ/mol above it:
C 0.38 0.23 -1.76
C -0.08 1.34 -1.38
C -0.34 1.89 -0.13
O 0.28 0.74 1.06
C 0.52 -0.48 0.70
C -0.58 -1.50 0.84
H 0.61 -0.33 -2.65
H 0.26 2.73 0.18
H -1.38 1.95 0.17
H 1.54 -0.81 0.87
H 0.66 -0.42 -0.69
H -1.49 -1.14 0.37
H -0.30 -2.45 0.39
H -0.79 -1.67 1.90

Product (Å), at -9 kJ/mol:
C 0.73 -0.52 -2.51
C 0.33 0.49 -1.77
C -0.07 1.48 -1.03
O 0.16 1.13 2.39
C 0.23 0.04 1.89
C -0.95 -0.85 1.64
H 0.70 -0.46 -3.59
H 0.62 2.26 -0.72
H -1.09 1.56 -0.70
H 1.20 -0.37 1.57
H 1.12 -1.42 -2.06
H -1.87 -0.35 1.95
H -1.00 -1.12 0.59
H -0.83 -1.78 2.21

Bond lengths, start to saddle to product (Å; atoms in order): C3–O4 1.41, 1.76, 3.45; C5–H11 1.09, 1.40, 4.30; C1–H11 3.04, 1.28, 1.08